[R]CC(=O)OC(C)=O with phosphine: computed barriers against R (gas phase, no zero-point energy; reactants and products apart; closed-shell steps only; lowest routes found; from a machine-learned potential, ±0.03 eV)

R = vinyl: C=CCC(=O)OC(C)=O.P → C=CCC=O.CC(=O)OP

barrier, reaction energy (eV)
- dihydroxyboryl  2.60  -0.13
- isopropyl  2.80  0.03
- 2-thienyl  2.80  0.00
- methoxy  2.87  0.03
- dimethylphosphino  2.88  0.04
- vinyl  2.91  0.01
- trifluoromethyl  2.92  -0.05
- dimethylamino  2.94  0.08
- 2-oxopropyl  2.95  0.04
- acetyl  2.98  0.07
- difluoromethyl  2.98  0.01